Computed reactions, easiest found (gas phase, electronic energies; reactants and products apart)

**OC=C=C=CP.S=CC1=CNC1**
1. O=CC#C[C@@H](P)[C@@H]1NC/C1=C\S; ΔE -134 ± 4 kJ/mol; Ea = 67 ± 4 kJ/mol  (addition)
2. O=CC#C[C@@H](P)[C@H]1NC/C1=C\S; ΔE -128 ± 4 kJ/mol; Ea = 82 ± 4 kJ/mol  (addition)

* * *

**CC1=CC=COC1**
1. C=C(C)/C=C\C=O; ΔE +19 ± 1 kJ/mol; Ea = 112 ± 1 kJ/mol  (ring opening)
2. CC1=COCC=C1; ΔE +6 ± 1 kJ/mol; Ea = 207 ± 1 kJ/mol  ([1,5] hydrogen shift)
3. CC1=CO[C@@H]2C[C@H]12; ΔE +54 ± 1 kJ/mol; Ea = 234 ± 1 kJ/mol
4. C=C1C=CCOC1; ΔE +20 ± 1 kJ/mol; Ea = 293 ± 1 kJ/mol  ([1,5] hydrogen shift)
5. C[C@@H]1C=C[C@H]2O[C@@H]12; ΔE +51 ± 1 kJ/mol; Ea = 310 ± 1 kJ/mol

* * *

**C=C(C)C=C=O.OC(Cl)=C=S**
1. CC1=CC(=O)/C(=C(/O)Cl)SC1; ΔE -259 ± 3 kJ/mol; Ea = 33 ± 3 kJ/mol  ([4+2] cycloaddition)
2. CC(C)(C=C=O)C(=S)C(=O)Cl; ΔE -203 ± 3 kJ/mol; Ea = 53 ± 3 kJ/mol  (addition)
3. C=C(C)CC(=O)C(=S)C(=O)Cl; ΔE -203 ± 3 kJ/mol; Ea = 73 ± 3 kJ/mol  (addition)
4. CC1=CC(=O)C(O)(Cl)C(=S)C1; ΔE -282 ± 3 kJ/mol; Ea = 81 ± 4 kJ/mol  ([4+2] cycloaddition)
5. C[C@@]1(C=C=O)C[C@](O)(Cl)C1=S; ΔE -152 ± 3 kJ/mol; Ea = 98 ± 9 kJ/mol  ([2+2] cycloaddition)

* * *

**C/N=C(\N)C(C)C#N**
1. CN/C(N)=C(/C)C#N; ΔE +9 ± 2 kJ/mol; Ea = 224 ± 2 kJ/mol  ([1,3] hydrogen shift)
2. CN/C(N)=C(\C)C#N; ΔE +9 ± 2 kJ/mol; Ea = 224 ± 2 kJ/mol  ([1,3] hydrogen shift)
3. CC=C=N.CN=C=N; ΔE +209 ± 2 kJ/mol; Ea = 301 ± 2 kJ/mol

* * *

**CCC(=S)CCS**
1. CCC1(S)CCS1; ΔE +2 ± 2 kJ/mol; Ea = 165 ± 2 kJ/mol
2. C=C(S)CC.C=S; ΔE +129 ± 2 kJ/mol; Ea = 170 ± 2 kJ/mol
3. CC/C(S)=C\CS; ΔE +15 ± 2 kJ/mol; Ea = 246 ± 2 kJ/mol  ([1,3] hydrogen shift)
4. C/C=C(\S)CCS; ΔE +8 ± 2 kJ/mol; Ea = 258 ± 2 kJ/mol  ([1,3] hydrogen shift)
5. C=C.S=CCCS; ΔE +132 ± 2 kJ/mol; Ea = 294 ± 9 kJ/mol  (loss of ethylene)
6. C=CC(=S)CC.S; ΔE +77 ± 2 kJ/mol; Ea = 306 ± 2 kJ/mol  (loss of hydrogen sulfide)
7. CC.S=C1CCS1; ΔE +51 ± 2 kJ/mol; Ea = 340 ± 2 kJ/mol  (loss of ethane)
8. C=S.CCC(C)=S; ΔE +109 ± 2 kJ/mol; Ea = 343 ± 2 kJ/mol

* * *

**C=NP(Cl)C(C)(C)C#COC**
1. COC(=C=C(C)C)C/N=P\Cl; ΔE -65 ± 3 kJ/mol; Ea = 70 ± 3 kJ/mol  ([3,3] sigmatropic shift)
2. C/N=P\Cl.C=C(C)C#COC; ΔE +118 ± 3 kJ/mol; Ea = 185 ± 3 kJ/mol
3. C=NP(Cl)C(C)(C)C(C)=C=O; ΔE -167 ± 3 kJ/mol; Ea = 263 ± 3 kJ/mol  ([1,3] shift of a group)
4. C=NP(Cl)C1(C)C/C1=C/OC; ΔE -33 ± 3 kJ/mol; Ea = 326 ± 9 kJ/mol